Isomers by computed energy, kcal/mol (gas phase, no zero-point energy; best shapes found; from a machine-learned potential, ±0.7 kcal/mol)

| isomer | energy |
|---|---|
| C/C(O)=C(/C(C)C)[SiH](C)O | 0.0 |
| C/C(O)=C(\C[SiH2]O)C(C)C | 14.0 |
| CC(=O)C([SiH2]CO)C(C)C | 40.5 |
| C/C(O)=C(\[SiH2]CO)C(C)C | 53.2 |